Calculated barriers (gas phase, no zero-point energy; relative to separate molecules; closed-shell steps only; from a machine-learned potential)

reaction, barrier (kJ/mol)
CC1=C(P)C(C)(C(C)C)O1 >> CC(=O)/C(P)=C(/C)C(C)C  114 ± 3
CC1=C(P)C(C)(C(C)C)O1 >> CC(C)[C@]1(C)O[C@@]2(C)P[C@H]21  201 ± 3
CC1=C(P)C(C)(C(C)C)O1 >> CC#CP.CC(=O)C(C)C  295 ± 3
C#CC(C)(F)F.N/C(F)=C\CO >> C=C(C(CO)C(=N)F)C(C)(F)F  101 ± 4
CCC/C(Cl)=N/C=C\O >> CCCc1ncco1.Cl  134 ± 3
CCC/C(Cl)=N/C=C\O >> CCCC(Cl)/N=C\C=O  205 ± 3
CCC/C(Cl)=N/C=C\O >> C=C.C=C(Cl)N/C=C\O  285 ± 3
CCC/C(Cl)=N/C=C\O >> CCC[C@]1(Cl)N=C[C@@H]1O  297 ± 3
CCC/C(Cl)=N/C=C\O >> CC/C=C(/Cl)N/C=C\O  339 ± 3
CCC/C(Cl)=N/C=C\O >> C[C@H]1C[C@]1(Cl)/N=C\CO  388 ± 3
CC1=C(S)CS1.S=C=C1COO1 >> CC1=C([SH+]/C([S-])=C2\COO2)CS1  21 ± 4
CC(N)(C=S)PS >> CC(=[NH2+])C(S)P[S-]  75 ± 2
CC(N)(C=S)PS >> C[C@]1(N)PS[C@H]1S  161 ± 2
CC(N)(C=S)PS >> CC1(N)CSSP1  224 ± 9
C=C(C=O)[C@H](O)O[C@@H](C)S >> C=C(C=O)C(O)O.CC=S  178 ± 3
C=C(C=O)[C@H](O)O[C@@H](C)S >> C/C(C=O)=C\O.CC(=O)S  192 ± 3
C=C(C=O)[C@H](O)O[C@@H](C)S >> C=C(C=O)C=O.CC(O)S  217 ± 3
C=C(C=O)[C@H](O)O[C@@H](C)S >> C=CC=O.CC(S)OC=O  312 ± 3
C=C(C=O)[C@H](O)O[C@@H](C)S >> C[C@@H](S)O[C@H]1O[C@@]1(C)C=O  357 ± 3
C=C=CBC=O.Cl/C(Br)=C1/OP1 >> C=C=CBCOP1O/C1=C(/Cl)Br  65 ± 4
C=C=CBC=O.Cl/C(Br)=C1/OP1 >> C=CC1[BH-](C=O)[O+]2/C(=C(/Cl)Br)P12  84 ± 4
FC1=C(N=C=S)COC1 >> FC12COCC1=NC2=S  251 ± 3
FC1=C(N=C=S)COC1 >> C=C(F)/C(C[O-])=N\C#[S+]  255 ± 9
FC1=C(N=C=S)COC1 >> C=C(N=C=S)C(F)C=O  266 ± 9
FC1=C(N=C=S)COC1 >> C=C(F)C1(N=C=S)CO1  286 ± 9
FC1=C(N=C=S)COC1 >> FC1=COCC12N=C2S  294 ± 3
FC1=C(N=C=S)COC1 >> FC1=COC/C1=N/C=S  364 ± 3
FC1=C(N=C=S)COC1 >> F[C@H]1C=[O+]C[C@]12N=C2[S-]  381 ± 3
CCC1(C)CCC1=C=O >> CC/C(C)=C1\CCC1=O  236 ± 9
CCC1(C)CCC1=C=O >> C=C(C)CC.C=C=C=O  261 ± 9
CCC1(C)CCC1=C=O >> C=C(CC)CCC=C=O  263 ± 9
CCC1(C)CCC1=C=O >> CC[C@]12CC[C@@]1(C=O)C2  270 ± 2
CCC1(C)CCC1=C=O >> CC[C@]1(C)[C@H]2C[C@H]21.[C-]#[O+]  350 ± 2
CCC1(C)CCC1=C=O >> CC[C@@]1(C)[C@H]2C[C@H]21.[C-]#[O+]  350 ± 2
CSC(N)CN(C)O >> CN(O)CC=N.CS  223 ± 2
CSC(N)CN(C)O >> C=NCC(N)SC.O  246 ± 2
CSC(N)CN(C)O >> C/N=C/C(N)SC.O  251 ± 2
CSC(N)CN(C)O >> C[NH2+]C([S-])CN(C)O  304 ± 2
CSC(N)CN(C)O >> CN(O)/C=C/N.CS  322 ± 2
COCOC(S)(C=N)C(C)C >> CC(C)C(=S)C=N.COCO  176 ± 3
COCOC(S)(C=N)C(C)C >> CC(C)C(=O)C=N.COCS  282 ± 3
COCOC(S)(C=N)C(C)C >> CCC.COCOC(=S)C=N  318 ± 3
COCOC(S)(C=N)C(C)C >> C=O.COC(S)(C=N)C(C)C  339 ± 3
COCOC(S)(C=N)C(C)C >> C=N.COCOC(=S)C(C)C  351 ± 3
COCOC(S)(C=N)C(C)C >> COCOC1(C(C)C)CNS1  428 ± 9
OC(Cl)C1(O)C=C1 >> C=CC(=O)C=O.Cl  116 ± 2
OC(Cl)C1(O)C=C1 >> Cl.O=CC1(O)C=C1  144 ± 2
OC(Cl)C1(O)C=C1 >> C=CC(=O)C(O)Cl  170 ± 2
OC(Cl)C1(O)C=C1 >> O[C@H]1[C@H]2[C@H](Cl)[C@]21O  177 ± 2
OC(Cl)C1(O)C=C1 >> O[C@H](Cl)C1=C[C@H]1O  260 ± 3